Calculated reaction path (gas phase, no zero-point energy; from a machine-learned potential, ±2 kJ/mol)

CCN(C)C1=C(N)N1 → CCN(C)[C]C(=N)N (ring opening)

Reactant (Å):
C 1.61 0.72 1.54
C 0.95 1.41 0.35
N 0.31 0.50 -0.60
C 1.20 -0.42 -1.29
C -0.83 -0.07 -0.13
C -1.80 -0.92 -0.07
N -2.58 -1.98 -0.49
N -2.12 0.47 0.43
H 1.99 1.45 2.24
H 2.44 0.09 1.23
H 0.88 0.09 2.06
H 0.18 2.09 0.70
H 1.68 2.00 -0.20
H 2.04 0.14 -1.70
H 0.66 -0.88 -2.11
H 1.59 -1.20 -0.64
H -3.12 -2.37 0.26
H -2.04 -2.69 -0.95
H -2.60 0.97 -0.34

Transition state (Å), 10 kJ/mol above it:
C 1.93 0.51 1.54
C 1.09 1.34 0.57
N 0.23 0.54 -0.29
C 0.88 -0.23 -1.34
C -0.92 0.08 0.22
C -1.90 -0.75 -0.01
N -2.32 -1.97 -0.47
N -2.57 0.49 0.03
H 2.54 1.16 2.17
H 2.60 -0.16 1.01
H 1.28 -0.08 2.18
H 0.45 2.02 1.12
H 1.74 1.94 -0.08
H 1.59 0.41 -1.87
H 0.13 -0.57 -2.04
H 1.43 -1.10 -0.96
H -3.25 -2.22 -0.17
H -1.66 -2.72 -0.38
H -2.81 0.70 -0.96

Product (Å), at -153 kJ/mol:
C 2.39 -0.16 1.12
C 1.43 0.95 0.74
N 0.27 0.43 0.00
C 0.53 0.21 -1.43
C -0.83 0.22 0.66
C -1.98 -0.26 -0.13
N -2.47 -1.47 0.34
N -2.47 0.44 -1.09
H 3.24 0.25 1.67
H 2.77 -0.69 0.25
H 1.88 -0.88 1.77
H 1.03 1.44 1.62
H 1.92 1.69 0.11
H 0.59 1.18 -1.93
H -0.28 -0.36 -1.87
H 1.48 -0.31 -1.54
H -3.41 -1.71 0.06
H -2.28 -1.64 1.32
H -3.36 0.06 -1.41

Changing bonds at start, saddle and product (Å; atoms numbered as listed): C5–N8 1.51, 1.71, 2.40